Isomers by computed energy, kcal/mol (electronic energies, gas phase; best shapes found; ±0.8 kcal/mol)

| isomer | energy |
|---|---|
| CC1=C([C@H](O)CN)S[C@H]1CO | 0.0 |
| C/C(=C\CO)C(=S)C(O)CN | 1.4 |
| C[C@H](C(=S)[C@H](O)CN)[C@@H]1CO1 | 11.9 |
| C/C(=C\CO)[C@]1(S)O[C@H]1CN | 18.3 |

| isomer | energy |
|---|---|
| CPC(C=O)(NN)C(C)(C)O | 0.0 |
| CC(C)(O)C(NN)PCC=O | 0.0 |
| CC(C)(O)/C(=N\N)C(O)CP | 2.2 |
| CC(C)(O)[C@]1(NN)PC[C@H]1O | 3.8 |
| CC(C)(O)[C-]([NH2+]N)C(O)C=P | 61.7 |

| isomer | energy |
|---|---|
| C[C@@H]1OCC[C@H]2CCOC[C@@H]21 | 0.0 |
| C=C[C@H]1CCOC[C@@H]1[C@H](C)O | 12.6 |
| C=C[C@@H](CC=O)[C@H](C)[C@H](C)O | 15.0 |
| C=CC(C=C)[C@H](CO)[C@H](C)O | 25.0 |

| isomer | energy |
|---|---|
| C=C/C(CC)=C(/C)N(C)[SiH3] | 0.0 |
| C/C=C(/C(C)=N/C)C(C)[SiH3] | 3.4 |
| CCC(/C(C)=N/C)=C(/C)[SiH3] | 7.9 |

| isomer | energy |
|---|---|
| CC(=N)[C@H](N)[C@](C)(F)[C@@H](C)F | 0.0 |
| C=C(N)[C@H](N)[C@](C)(F)[C@@H](C)F | 5.6 |
| C[C@@H](F)[C@@](C)(F)[C@H]1N[C@@]1(C)N | 14.5 |

| isomer | energy |
|---|---|
| CC(C)OCC(F)N=C=O | 0.0 |
| CC(C)OC/C=N/C(=O)F | 6.9 |
| CC(C)O[C@H]1[C@H](F)N1C=O | 29.6 |